Computed reactions, easiest found (gas phase, electronic energies; closed-shell steps only; ±0.6 kcal/mol)

CNC1(C)C[SiH2]CC1=O

| product | reaction energy (kcal/mol) | barrier (kcal/mol) | kind |
|---|---|---|---|
| CN[C@@]1(C)[C@@H]2[SiH2]C[C@@]21O | 35.3 | 83.5 |  |
| CNC(C)(C)C(=O)C=[SiH2] | 37.6 | 85.5 |  |
| C=C(C[SiH2]CC=O)NC | 14.7 | 86.4 |  |